Loss of hydrogen bromide: 12 computed examples (gas phase, no zero-point energy; products apart; closed-shell steps only; ±2 kJ/mol)

barrier, reaction energy in kJ/mol
CCN(C)C(C)(C)Br>>Br.C=C(C)N(C)CC  81  94
CONC(Br)CO>>Br.CO/N=C\CO  120  45
CC(C)(C)C([SiH3])(P)Br>>Br.CC(C)(C)C([SiH3])=P  185  68
CC1=C(C(=S)Br)C1>>Br.CC1=CC1=C=S  189  144
CC[C@@]1(Br)CNN[C@@H]1N>>Br.C/C=C1/CNNC1N  190  88
C/C=C(\C=O)C(C)Br>>Br.C=C/C(C=O)=C/C  203  87
CCC1=NCC(Br)C1>>Br.CCC1=NCC=C1  219  68
BrC1COSO1>>Br.C1=COSO1  223  112
C[C@@]1(F)O[C@H]1CBr>>Br.C=COC(=C)F  233  92
COC(=O)CC(Br)C(=O)O>>Br.COC(=O)/C=C/C(=O)O  250  76
CCO[C@@H]1C[C@H](CBr)CO1>>Br.C=C1COC(OCC)C1  254  91
O=C(O)C(S)CBr>>Br.C=C(S)C(=O)O  255  75